Computed reactions, easiest found (electronic energies, gas phase; reactants and products apart; closed-shell steps only; from a machine-learned potential, ±3 kJ/mol)

Start: CN/C(Cl)=C/C(C)P

| product | barrier (kJ/mol) | reaction energy (kJ/mol) | kind |
|---|---|---|---|
| C/N=C(\Cl)CC(C)P | 251 | -36 | [1,3] hydrogen shift |
| CN[C@@H](Cl)[C@H]1P[C@@H]1C | 269 | -26 |  |

Start: C=COCCC(=C)N

| product | barrier (kJ/mol) | reaction energy (kJ/mol) | kind |
|---|---|---|---|
| C=CC(=C)N.CC=O | 205 | 19 | loss of acetaldehyde |
| N=C1CCCOCC1 | 224 | -67 |  |
| C=COCCC(C)=N | 280 | -13 | [1,3] hydrogen shift |
| NC1(CCC=O)CC1 | 285 | -21 |  |
| C=COC/C=C(/[CH2-])[NH3+] | 326 | 242 | [1,3] hydrogen shift |

Start: CO/N=C(\OC)N(C)SC

| product | barrier (kJ/mol) | reaction energy (kJ/mol) | kind |
|---|---|---|---|
| C=S.CN/C(=N/OC)OC | 264 | 68 |  |

Start: BC(=C)/C=C/C.OC[C@@]12C[C@@H]1N2

| product | barrier (kJ/mol) | reaction energy (kJ/mol) | kind |
|---|---|---|---|
| B[C@@H](/C=C/C)COC[C@@]12C[C@@H]1N2 | 190 | -28 | addition |

Start: CC(Cl)(ON)N(N)C(=O)S

| product | barrier (kJ/mol) | reaction energy (kJ/mol) | kind |
|---|---|---|---|
| C=C(ON)N(N)C(=O)S.Cl | 136 | 81 | loss of hydrogen chloride |
| CC(Cl)(ON)N(N)C(O)=S | 138 | 20 | [1,3] hydrogen shift |
| CC(Cl)(NN)ON.O=C=S | 144 | -11 |  |
| C=C(Cl)ON.NNC(=O)S | 249 | 100 |  |

Start: C#C/C(CCO)=N\CC

| product | barrier (kJ/mol) | reaction energy (kJ/mol) | kind |
|---|---|---|---|
| C=C=C(CCO)/N=C\C | 183 | 5 | [1,5] hydrogen shift |
| C=C=C(CCO)/N=C/C | 191 | -4 | [1,5] hydrogen shift |
| C=C=C=NCC.C=CO | 251 | 142 |  |
| C=C1OCC/C1=N/CC | 252 | -93 |  |
| C#C/C(=C\CO)NCC | 288 | 24 | [1,3] hydrogen shift |
| C=NC(=C=CC)CCO | 316 | 14 | [1,5] shift of a group |
| CC/N=C1\C=COCC1 | 339 | -121 |  |